CN(C)/C=C/C=O with 8 partners: lowest computed barriers found (gas phase, electronic energies; relative to separate molecules; products in contact; ±0.7 kcal/mol)

| partner | products | barrier (kcal/mol) | reaction energy (kcal/mol) |
|---|---|---|---|
| hydrogen bromide | C[N+](C)=C/C=C\O.[Br-] | -7 | -12 |
| hydrogen chloride | CN(C)C(Cl)CC=O | 9 | -10 |
| nitrone | CN1C[C@H](C=O)[C@@H](N(C)C)O1 | 12 | -23 |
| hydrazoic acid | CN(C)/C=C/C(O)N=[N+]=[N-] | 17 | -5 |
| vinyl alcohol | CN(C)C(CC=O)CC=O | 26 | -17 |
| isoprene | CC1=CC[C@H](N(C)C)[C@@H](C=O)C1 | 28 | -30 |
| 2-methoxybutadiene | COC1=CC[C@H](C=O)[C@@H](N(C)C)C1 | 29 | -29 |
| furan | CN(C)[C@H]1[C@H](C=O)[C@@H]2C=C[C@H]1O2 | 32 | 2 |